Calculated reaction path (gas phase, no zero-point energy; machine-learned potential, ±0.6 kcal/mol)

CCC(=C=C(C)CO)CN → C=O.CC#CC(CC)CN (loss of formaldehyde)

Start (Å)
C -1.21 -1.13 -2.56
C -0.28 -0.11 -1.91
C -0.53 0.03 -0.42
C 0.41 -0.22 0.47
C 1.35 -0.39 1.35
C 1.64 -1.71 2.01
C 2.25 0.76 1.75
O 1.90 1.99 1.17
C -1.90 0.48 0.03
N -2.22 1.78 -0.58
H -0.97 -1.24 -3.62
H -2.25 -0.81 -2.50
H -1.12 -2.10 -2.08
H 0.76 -0.40 -2.06
H -0.43 0.86 -2.37
H 0.98 -2.49 1.64
H 1.53 -1.64 3.09
H 2.67 -2.02 1.81
H 2.20 0.89 2.84
H 3.28 0.49 1.51
H 1.53 1.81 0.30
H -2.65 -0.24 -0.32
H -1.93 0.48 1.12
H -1.63 2.49 -0.17
H -3.17 2.03 -0.37

Saddle point (Å), 43.6 kcal/mol above the start
C -1.07 -0.84 -2.56
C -0.13 0.14 -1.88
C -0.35 0.24 -0.37
C 0.23 -0.74 0.44
C 1.10 -1.01 1.30
C 1.70 -2.03 2.18
C 1.95 0.67 1.55
O 1.48 1.63 0.85
C -1.72 0.74 0.07
N -1.96 2.06 -0.52
H -0.84 -0.92 -3.62
H -2.10 -0.53 -2.47
H -0.97 -1.84 -2.12
H 0.91 -0.15 -2.05
H -0.27 1.13 -2.30
H 1.22 -3.00 2.04
H 1.61 -1.74 3.22
H 2.76 -2.14 1.96
H 1.75 0.68 2.62
H 2.94 0.28 1.27
H 0.46 1.06 0.07
H -2.50 0.07 -0.28
H -1.75 0.73 1.16
H -1.31 2.73 -0.13
H -2.89 2.38 -0.28

Product (Å), +16.2 kcal/mol from the start
C -1.05 -1.06 -2.30
C -0.07 0.06 -2.04
C 0.03 0.47 -0.56
C 0.53 -0.63 0.27
C 0.92 -1.54 0.96
C 1.39 -2.65 1.79
C 1.63 1.44 2.31
O 1.13 2.44 1.86
C -1.29 1.00 0.01
N -1.70 2.19 -0.72
H -1.02 -1.37 -3.35
H -2.08 -0.75 -2.09
H -0.83 -1.93 -1.68
H 0.93 -0.23 -2.37
H -0.35 0.95 -2.60
H 0.82 -3.55 1.56
H 1.26 -2.43 2.85
H 2.44 -2.86 1.60
H 1.11 0.84 3.08
H 2.61 1.08 1.98
H 0.76 1.29 -0.49
H -2.06 0.24 -0.10
H -1.16 1.17 1.08
H -1.10 2.97 -0.46
H -2.64 2.46 -0.45

Bond lengths, start to saddle to product (Å; atoms in order): C5–C7 1.51, 1.90, 3.34; O8–H21 0.96, 1.40, 2.64; C3–H21 2.81, 1.24, 1.09


N[C@@H]1CNC(=O)C[C@H]1Br → N[C@@H]1CN=C(O)C[C@H]1Br ([1,3] hydrogen shift)

Start (Å)
N -0.84 -1.00 1.95
C -0.64 -0.36 0.67
C -0.02 -1.39 -0.26
N 0.31 -0.83 -1.56
C 0.61 0.47 -1.83
O 1.03 0.83 -2.91
C 0.31 1.48 -0.73
C 0.26 0.87 0.65
Br -0.37 2.21 1.93
H 0.05 -1.23 2.38
H -1.31 -0.37 2.59
H -1.62 -0.07 0.28
H -0.73 -2.20 -0.39
H 0.87 -1.80 0.22
H 0.53 -1.46 -2.31
H 1.05 2.27 -0.80
H -0.66 1.92 -0.97
H 1.26 0.61 1.01

Saddle point (Å), 44.0 kcal/mol above the start
N -0.84 -1.00 2.00
C -0.64 -0.38 0.70
C -0.05 -1.45 -0.23
N 0.37 -0.88 -1.49
C 0.54 0.39 -1.72
O 0.92 0.54 -2.94
C 0.31 1.47 -0.73
C 0.25 0.86 0.67
Br -0.40 2.21 1.92
H 0.05 -1.25 2.41
H -1.28 -0.35 2.63
H -1.63 -0.09 0.32
H -0.79 -2.23 -0.39
H 0.81 -1.91 0.27
H 0.76 -0.78 -2.76
H 1.10 2.22 -0.81
H -0.63 1.96 -0.97
H 1.24 0.61 1.03

Product (Å), +9.6 kcal/mol from the start
N -0.86 -0.97 2.08
C -0.67 -0.39 0.77
C -0.08 -1.47 -0.14
N 0.37 -1.03 -1.46
C 0.52 0.20 -1.68
O 0.92 0.63 -2.90
C 0.30 1.35 -0.73
C 0.24 0.83 0.69
Br -0.38 2.26 1.87
H 0.03 -1.22 2.49
H -1.29 -0.30 2.70
H -1.65 -0.10 0.38
H -0.82 -2.25 -0.27
H 0.78 -1.93 0.37
H 1.02 -0.17 -3.43
H 1.09 2.08 -0.87
H -0.64 1.84 -1.00
H 1.23 0.58 1.06

Bond lengths, start to saddle to product (Å; atoms in order): N4–H15 1.01, 1.33, 2.25; O6–H15 2.41, 1.33, 0.97


ClC#CC#CC1=NC1 → [C-]#[N+]CC#CC#CCl

Start (Å)
Cl -3.64 -2.98 -2.53
C -2.49 -2.13 -1.76
C -1.64 -1.49 -1.18
C -0.67 -0.78 -0.53
C 0.20 -0.16 0.05
C 1.16 0.60 0.71
N 2.29 0.51 1.26
C 1.60 1.88 1.23
H 1.22 2.24 2.18
H 2.04 2.61 0.56

Saddle point (Å), 48.9 kcal/mol above the start
Cl -3.99 -1.48 -2.36
C -2.59 -1.15 -1.58
C -1.55 -0.90 -1.00
C -0.39 -0.64 -0.36
C 0.63 -0.30 0.24
C 1.94 -0.40 0.87
N 2.56 0.58 1.41
C 1.38 1.25 0.97
H 0.64 1.48 1.72
H 1.46 1.86 0.08

Product (Å), -14.4 kcal/mol from the start
Cl -4.29 -1.20 -2.43
C -2.94 -0.72 -1.65
C -1.94 -0.37 -1.07
C -0.81 0.02 -0.41
C 0.20 0.36 0.17
C 3.09 -1.13 1.27
N 2.32 -0.26 1.09
C 1.40 0.80 0.87
H 1.13 1.23 1.84
H 1.90 1.58 0.30

Changing bonds at start, saddle and product (Å; atoms numbered as listed): C5–C6 1.40, 1.45, 3.43; C6–C8 1.45, 1.75, 2.60; C5–C8 2.75, 1.87, 1.46